Lowest calculated barriers found (gas phase, electronic energies; relative to separate molecules; closed-shell steps only; from a machine-learned potential, ±0.6 kcal/mol)

CC[C@H]1NCO[C@@H]1C

| product | barrier (kcal/mol) | reaction energy (kcal/mol) |
|---|---|---|
| C=N[C@H](CC)[C@@H](C)O | 61.5 | 7.5 |
| C=CC(CC)NCO | 68.7 | 12.3 |
| C/C=C(\CC)NCO | 83.6 | 6.7 |
| CC/C=N/COCC | 104.4 | 14.5 |

C#N.CCC(C)=C=O

| product | barrier (kcal/mol) | reaction energy (kcal/mol) |
|---|---|---|
| C/C=C(/C)C(=O)C=N | 35.8 | -12.9 |
| C=C(CC)C(=O)C=N | 36.5 | -12.2 |
| C=NC(=O)/C(C)=C\C | 40.6 | -14.3 |
| C=NC(=O)C(=C)CC | 42.1 | -14.9 |
| CC/C(C)=C(\O)C#N | 61.4 | -23.6 |

O=C[C@]12C=NN[C@H]1C2

| product | barrier (kcal/mol) | reaction energy (kcal/mol) |
|---|---|---|
| [O-]/C=C1\C=N[NH+]=CC1 | 7.2 | 0.7 |